Computed reactions, easiest found (gas phase, electronic energies; products apart; closed-shell steps only)

{"reactant": "CC(O)(C#N)N=C=CS", "reactions_kcal_mol": [{"product": "CC(=O)C#N.N#CCS", "barrier": 25, "reaction_energy": -12, "error": 1}, {"product": "CC(O)=C=NC(S)C#N", "barrier": 30, "reaction_energy": 10, "error": 1, "type": "[3,3] sigmatropic shift"}, {"product": "CC(O)(C#N)/N=C1/CS1", "barrier": 47, "reaction_energy": -8, "error": 1}, {"product": "CC(O)(C#N)[NH+]=C=C[S-]", "barrier": 47, "reaction_energy": 21, "error": 1, "type": "[1,4] hydrogen shift"}, {"product": "CC1(O)[C]NC(C=S)=N1", "barrier": 52, "reaction_energy": 16, "error": 1}, {"product": "CC(O)(C#N)/N=C/C=S", "barrier": 56, "reaction_energy": -10, "error": 2, "type": "[1,3] hydrogen shift"}]}


{"reactant": "NC[S+]1CC1C1CCC1", "reactions_kcal_mol": [{"product": "C=C(SC[NH3+])C1CCC1", "barrier": 39, "reaction_energy": -4, "error": 1}, {"product": "NC/[S+]=C\\CC1CCC1", "barrier": 47, "reaction_energy": 8, "error": 1}]}


{"reactant": "BrC1=C[C@H]2OC[C@@H]12", "reactions_kcal_mol": [{"product": "BrC1=CCOC=C1", "barrier": 38, "reaction_energy": -34, "error": 2, "type": "ring opening"}, {"product": "Br[C@]12C=C[C@H]1CO2", "barrier": 51, "reaction_energy": -1, "error": 2, "type": "[1,3] shift of a group"}, {"product": "BrC1=CC=C1.C=O", "barrier": 53, "reaction_energy": 46, "error": 1, "type": "retro-[2+2] cycloaddition"}, {"product": "O=C[C@@H]1C=C[C@H]1Br", "barrier": 56, "reaction_energy": -21, "error": 1}]}


{"reactant": "CNNC(C)N(C)O", "reactions_kcal_mol": [{"product": "C=NC(C)NNC.O", "barrier": 57, "reaction_energy": -19, "error": 1, "type": "loss of water"}, {"product": "C/N=C(\\C)NNC.O", "barrier": 67, "reaction_energy": -34, "error": 1, "type": "loss of water"}, {"product": "C=N.CC(N)N(C)O", "barrier": 71, "reaction_energy": -4, "error": 1}]}